Loss of methanethiol: 6 computed examples (electronic energies, gas phase; closed-shell steps only)

(barrier; kcal/mol)
CSCCCCC=O>>C=CCCC=O.CS  77 ± 2
CC/N=C(/O)CS>>CCN=C=O.CS  85 ± 1
CO[C@H](CF)[C@H](C)SC>>C=CC(CF)OC.CS  69 ± 1
CS[C@]1(O)C[C@H]2/C(=N\N)[C@H]21>>CS.N/N=C1\[C@@H]2C=C(O)[C@H]12  66 ± 1
CSS/N=C(\C)C(C)C(C)C>>C=C(N=S)C(C)C(C)C.CS  52 ± 1
CS[C@]1(O)C[C@H]2/C(=N\N)[C@H]21>>CS.N/N=C1\[C@@H]2CC(=O)[C@H]12  49 ± 1